Calculated start, saddle point and product (gas phase, no zero-point energy; from a machine-learned potential, ±0.02 eV)

CO[C@](C)(O)[C@](N)(O)Cl → COC(C)(O)C(N)=O.Cl (loss of hydrogen chloride)

Start (Å)
C 1.187 1.937 -0.362
O 0.626 0.743 -0.910
C -0.435 0.106 -0.245
C -1.113 -0.742 -1.306
O -1.343 1.000 0.340
C 0.056 -0.805 0.911
N 1.002 -1.721 0.440
O -0.977 -1.502 1.491
Cl 0.765 0.296 2.261
H 1.515 2.526 -1.215
H 2.036 1.713 0.279
H 0.449 2.492 0.209
H -1.511 -0.073 -2.069
H -0.393 -1.410 -1.769
H -1.914 -1.328 -0.868
H -1.936 1.309 -0.350
H 1.347 -2.300 1.191
H 1.762 -1.247 -0.023
H -1.592 -0.848 1.839

Saddle point (Å), 0.57 eV above the start
C 1.218 1.756 -0.294
O 0.556 0.701 -1.014
C -0.523 0.094 -0.358
C -1.232 -0.749 -1.414
O -1.393 0.978 0.253
C -0.014 -0.901 0.692
N 1.121 -1.478 0.423
O -0.820 -1.468 1.551
Cl 0.384 0.665 2.779
H 1.899 2.200 -1.013
H 1.753 1.371 0.571
H 0.497 2.490 0.054
H -1.649 -0.071 -2.157
H -0.532 -1.414 -1.912
H -2.029 -1.329 -0.954
H -2.011 1.291 -0.413
H 1.479 -2.166 1.065
H 1.707 -1.067 -0.285
H -0.881 -0.756 2.267

Product (Å), -0.54 eV from the start
C 1.759 1.397 -0.694
O 0.696 0.588 -1.192
C -0.253 0.217 -0.219
C -1.461 -0.303 -0.970
O -0.564 1.281 0.624
C 0.299 -0.920 0.672
N 1.292 -1.634 0.117
O -0.192 -1.182 1.759
Cl -2.978 -0.112 2.479
H 2.477 1.473 -1.504
H 2.235 0.937 0.175
H 1.402 2.383 -0.413
H -1.865 0.505 -1.580
H -1.172 -1.118 -1.631
H -2.219 -0.653 -0.272
H -1.451 1.592 0.431
H 1.633 -2.450 0.592
H 1.631 -1.385 -0.796
H -1.738 -0.467 2.265

Bond lengths, start to saddle to product (Å; atoms in order): C6–Cl9 1.88, 2.64, 3.83; O8–H19 0.96, 1.01, 1.78; Cl9–H19 2.65, 1.97, 1.31


C#C/C=N/C#CC → C#C/C=N/[C]C=C ([1,2] hydrogen shift)

Start (Å)
C 3.922 1.283 -0.817
C 2.784 0.902 -0.689
C 1.432 0.454 -0.621
N 0.878 0.221 0.516
C -0.399 -0.199 0.524
C -1.540 -0.580 0.655
C -2.914 -1.049 0.791
H 4.927 1.617 -0.902
H 0.902 0.322 -1.562
H -3.517 -0.751 -0.066
H -3.373 -0.648 1.692
H -2.936 -2.136 0.857

Saddle point (Å), 3.00 eV above the start
C 3.917 0.798 -0.847
C 2.717 0.644 -0.870
C 1.317 0.466 -0.967
N 0.606 0.194 0.088
C -0.563 -0.065 0.417
C -1.637 -0.377 1.054
C -3.010 -0.660 0.977
H 4.969 0.929 -0.810
H 0.844 0.565 -1.937
H -3.563 -0.633 0.046
H -3.542 -0.905 1.883
H -1.889 -1.523 1.347

Product (Å), +0.46 eV from the start
C 3.563 0.764 -0.381
C 2.479 0.450 -0.814
C 1.233 0.075 -1.370
N 0.145 0.113 -0.673
C -0.896 0.298 -0.077
C -1.604 -0.667 0.753
C -2.766 -0.345 1.327
H 4.511 1.046 0.004
H 1.160 -0.234 -2.402
H -3.190 0.639 1.188
H -3.304 -1.056 1.937
H -1.168 -1.652 0.888

Changing bonds at start, saddle and product (Å; atoms numbered as listed): C7–H12 1.09, 1.46, 2.11; C6–H12 2.10, 1.21, 1.09


C=C(O)CC(N)Cl → C=C(O)CC=N.Cl (loss of hydrogen chloride)

Start (Å)
C -1.538 1.660 -0.560
C -0.391 1.186 -0.077
O 0.310 1.764 0.944
C 0.315 -0.025 -0.585
C 0.615 -1.052 0.491
N 1.378 -2.125 -0.032
Cl -0.980 -1.603 1.232
H -1.995 2.556 -0.163
H -2.041 1.140 -1.358
H -0.180 2.526 1.263
H -0.274 -0.485 -1.378
H 1.280 0.272 -1.002
H 1.135 -0.597 1.327
H 1.601 -2.803 0.682
H 0.885 -2.600 -0.775

Saddle point (Å), 1.19 eV above the start
C -1.520 1.386 -0.607
C -0.263 1.197 -0.219
O 0.387 1.886 0.757
C 0.648 0.149 -0.792
C 0.891 -0.881 0.245
N 0.838 -2.144 -0.000
Cl -0.752 -1.509 2.361
H -2.141 2.143 -0.153
H -1.954 0.752 -1.363
H -0.255 2.324 1.322
H 0.226 -0.283 -1.697
H 1.607 0.618 -1.028
H 1.141 -0.591 1.254
H 0.744 -2.738 0.823
H 0.524 -2.491 -0.893

Product (Å), +0.47 eV from the start
C -1.423 1.654 -1.045
C -0.278 1.356 -0.433
O 0.255 2.061 0.606
C 0.596 0.189 -0.777
C 0.649 -0.799 0.352
N 0.433 -2.048 0.270
Cl 0.580 -3.477 2.996
H -2.015 2.511 -0.755
H -1.778 1.039 -1.855
H -0.350 2.765 0.852
H 0.240 -0.292 -1.686
H 1.608 0.564 -0.952
H 0.893 -0.399 1.334
H 0.503 -2.964 1.784
H 0.207 -2.342 -0.678

Changing bonds at start, saddle and product (Å; atoms numbered as listed): C5–Cl7 1.84, 2.75, 3.76; N6–H14 1.01, 1.02, 1.77; Cl7–H14 2.90, 2.47, 1.32